Partners for C=NCCl: lowest calculated barriers found (electronic energies, gas phase; reactants and products apart; from a machine-learned potential, ±0.5 kcal/mol)

barrier and reaction energy in kcal/mol
hydroxyborane → CN(BO)CCl   20.1   -58.1
pyrrole → ClCN1C[C@@H]2C=C[C@H]1N2   32.7   3.1
vinyl alcohol → OCCC/N=C/Cl   34.2   -24.2
methylborane → C.C=[N+]=C[BH2-]Cl   35.0   -10.7
1-methoxybutadiene → CO/C=C/C(C)C/N=C/Cl   35.6   -23.5